Calculated relative energies of isomers, kcal/mol (electronic energies, gas phase; best shapes found; ±0.5 kcal/mol)

isomer,energy
C/C=C1/[N-]C(C)=N[NH2+]1,0.0
C/C=C/N=C(/C)N=N,3.0
C/C=C\N=C(\C)N=N,3.2
CC=C=N/C(C)=N\N,3.5
C=C(N=C=CC)NN,17.2

isomer,energy
O=C=C/C=N/[SiH3],0.0
O=C=C/C=N\[SiH3],1.8
O=C[C@@H]1[C@@H]2[SiH2]N12,35.8
[O-]C1=C[N+](=[SiH2])C1,36.4
[O-]C1=C=[N+]([SiH3])C1,48.8
O=C1[C@@H]2[C@H]1N2[SiH3],48.9
O=CC1C=[N+]1[SiH2-],64.8

isomer,energy
C/N=C1\CC=NC1,0.0
C=C1NC/C1=N/C,24.5
C=N[C@@]12CN[C@@H]1C2,41.1
C=N[C@]12[CH-][C@H]1[NH2+]C2,101.1

isomer,energy
CC(Br)C1CCCCC1,0.0
C[C@@H]1CC[C@H]([C@H](C)Br)C1,3.4
C=C[C@@H](CCC)[C@H](C)Br,20.9

isomer,energy
O=C1C[SiH2]C(Cl)=N1,0.0
OC1=C[SiH2]C(Cl)=N1,8.7
OC1=NC(Cl)=[SiH]C1,25.9

isomer,energy
C=C/C=C(/Br)CC,0.0
C=C(Br)C(=C)CC,1.8
C=C1CC1(Br)CC,20.2

isomer,energy
C=C=C(O)C(=C)N(C)N,0.0
C#C/C(O)=C(/C)N(C)N,2.6
C=C1C([O-])=C(C)[N+]1(C)N,6.9

isomer,energy
CCC(Br)/P=C(/C)S,0.0
CCC(Br)PC(C)=S,0.1
C=C(S)PC(Br)CC,4.2
C=C([S-])[PH2+]C(Br)CC,25.4

isomer,energy
C/C=C\C1(CC)COC1,0.0
CCC#CC(C)COC,7.9
CC=C=C(CC)COC,8.2

isomer,energy
C[C@@H]1C(=O)CC[C@@H]1Cl,0.0
C[C@H]1C[C@@H](Cl)C=C1O,10.0
C[C@@H]1C(O)=CC[C@@H]1Cl,12.3
CCC(Cl)CC=C=O,22.4